[R]N1C(=O)CC(=O)NC1=O: computed barriers for 21 substituents R (gas phase, no zero-point energy; closed-shell steps only; lowest routes found; from a machine-learned potential, ±0.8 kcal/mol)

R = formyl: O=CN1C(=O)CC(=O)NC1=O → O=C=CC(=O)NC(=O)NC=O

barrier, kcal/mol
O=C1CC(=O)N(C(F)(F)F)C(=O)N1 → O=C=CC(=O)NC(=O)NC(F)(F)F: 61.8
N#CN1C(=O)CC(=O)NC1=O → N#CNC(=O)NC(=O)C=C=O: 61.9
O=CN1C(=O)CC(=O)NC1=O → O=C=CC(=O)NC(=O)NC=O: 65.8
CP(C)N1C(=O)CC(=O)NC1=O → CP(C)NC(=O)NC(=O)C=C=O: 68.2
O=C1CC(=O)N(F)C(=O)N1 → O=C=CC(=O)NC(=O)NF: 68.4
O=C1CC(=O)N(C(F)F)C(=O)N1 → O=C=CC(=O)NC(=O)NC(F)F: 68.7
O=C1CC(=O)N(OC(F)(F)F)C(=O)N1 → O=C=CC(=O)NC(=O)NOC(F)(F)F: 68.9
C#CN1C(=O)CC(=O)NC1=O → C#CNC(=O)NC(=O)C=C=O: 69.3
CN(C)N1C(=O)CC(=O)NC1=O → CN(C)NC(=O)NC(=O)C=C=O: 69.7
O=C1CC(=O)N(Br)C(=O)N1 → O=C=CC(=O)NC(=O)NBr: 69.8
CC(=O)N1C(=O)CC(=O)NC1=O → CC(=O)NC(=O)NC(=O)C=C=O: 71.0
CN1C(=O)CC(=O)NC1=O → CNC(=O)NC(=O)C=C=O: 71.5
COCN1C(=O)CC(=O)NC1=O → COCNC(=O)NC(=O)C=C=O: 71.7
C=CN1C(=O)CC(=O)NC1=O → C=CNC(=O)NC(=O)C=C=O: 71.8
C=CCN1C(=O)CC(=O)NC1=O → C=CCNC(=O)NC(=O)C=C=O: 72.0
O=C1CC(=O)N(S)C(=O)N1 → O=C=CC(=O)NC(=O)NS: 72.0
CCN1C(=O)CC(=O)NC1=O → CCNC(=O)NC(=O)C=C=O: 72.4
O=C1CC(=O)N(CCl)C(=O)N1 → O=C=CC(=O)NC(=O)NCCl: 73.1
O=C1CC(=O)N(CF)C(=O)N1 → O=C=CC(=O)NC(=O)NCF: 73.3
O=C1CC(=O)NC(=O)N1 → NC(=O)NC(=O)C=C=O: 74.4
N#CCN1C(=O)CC(=O)NC1=O → N#CCNC(=O)NC(=O)C=C=O: 74.5